Computed barriers and reaction energies (gas phase, no zero-point energy; reactants and products apart; closed-shell steps only)

CO[PH:2]C(C)=[CH2:1] → CO[P:2]=C(C)[CH3:1] ([1,3] hydrogen shift): broken P2-H3; formed C1-H3; barrier 48 ± 1 kcal/mol, ΔE -7 ± 1 kcal/mol

CC(=[CH2:1])[PH:2][O:3][CH3:4] → CC([CH3:1])=[PH:2].[O:3]=[CH2:4] (loss of formaldehyde): broken P2-O3, C4-H5; formed C1-H5; barrier 50 ± 1 kcal/mol, ΔE 24 ± 1 kcal/mol

CO[PH:3][C:2](C)=[CH2:1] → CO[P:3]1[CH2:1][CH:2]1C (rearrangement): broken P3-H4; formed C1-P3, C2-H4; barrier 52 ± 1 kcal/mol, ΔE -4 ± 1 kcal/mol

C[C:2](=[CH2:1])[PH:3][O:4]C → C[C:2]1([O:4]C)[CH2:1][PH:3]1 (rearrangement): broken P3-O4; formed C1-P3, C2-O4; barrier 82 ± 2 kcal/mol, ΔE 13 ± 1 kcal/mol

C=[C:1]([CH3:2])[PH:3]OC → C=[C:1]=[P:3]OC.[CH4:2] (loss of methane): broken C1-C2, P3-H4; formed C2-H4; barrier 100 ± 2 kcal/mol, ΔE 25 ± 1 kcal/mol

COS(=O)(=O)O[CH2:1][N+:2](=O)[O-:3].[BH2:4][OH:5] → COS(=O)(=O)O[CH2:1][OH+:5][BH2-:4][O:3][N:2]=O (two become one): broken C1-N2; formed C1-O5, O3-B4; barrier 45 ± 1 kcal/mol, ΔE -9 ± 1 kcal/mol

C[C@H]1[NH:1][C@:2]1(CBr)[Br:3] → CC1[N:1]=[C:2]1CBr.[BrH:3] (loss of hydrogen bromide): broken N1-H4, C2-Br3; formed Br3-H4; barrier 42 ± 1 kcal/mol, ΔE 25 ± 1 kcal/mol

C[C@H:1]1[NH:2][C@:3]1(CBr)[Br:4] → C[CH:1]([C:3](CBr)=[NH:2])[Br:4] (rearrangement): broken C1-N2, C3-Br4; formed C1-Br4; barrier 45 ± 1 kcal/mol, ΔE -18 ± 1 kcal/mol

C[C@H]1[NH:1][C@@:2]1(Br)[CH2:3][Br:4] → CC1[NH:1][CH2:3][C:2]1(Br)[Br:4] (rearrangement): broken N1-C2, C3-Br4; formed N1-C3, C2-Br4; barrier 56 ± 1 kcal/mol, ΔE 0 ± 1 kcal/mol

C[C@H]1[NH:1][C@@:2]1([Br:3])[CH2:4]Br → CC1[NH:1]/[C:2]1=[CH:4]/Br.[BrH:3] (loss of hydrogen bromide): broken N1-H5, C2-Br3, C4-H6; formed N1-H6, Br3-H5; barrier 65 ± 1 kcal/mol, ΔE 30 ± 1 kcal/mol

CC[N:2](C=[CH2:1])[N:3]=C=[S:4] → CC/[N:2]=C\[CH2:1][S:4]C#[N:3] ([3,3] sigmatropic shift): broken N2-N3; formed C1-S4; barrier 27 ± 1 kcal/mol, ΔE -22 ± 1 kcal/mol

C=C[N:1]([CH2:2]C)[N:3]=C=[S:4] → C(#[N:3])[SH:4].C=C/[N:1]=[CH:2]\C (fragmentation): broken N1-N3, C2-H5; formed S4-H5; barrier 34 ± 2 kcal/mol, ΔE -2 ± 1 kcal/mol

C=C[N:1](CC)[N:2]=C=[S:3] → C=C[N:1](CC)[S:3]C#[N:2] ([1,3] shift of a group): broken N1-N2; formed N1-S3; barrier 38 ± 2 kcal/mol, ΔE -14 ± 1 kcal/mol

C=[CH:1][N:2](CC)[N:3]=C=[S:4] → C(#[N:3])[SH:4].C=[C:1]=[N:2]CC (fragmentation): broken C1-H5, N2-N3; formed S4-H5; barrier 41 ± 1 kcal/mol, ΔE 5 ± 1 kcal/mol

CC[N:3]([CH:2]=[CH2:1])[N:4]=C=[S:5] → CC[N:3]1[CH2:1][CH:2]1[S:5]C#[N:4] (rearrangement): broken N3-N4; formed C1-N3, C2-S5; barrier 50 ± 1 kcal/mol, ΔE -9 ± 1 kcal/mol

S=C=N[N:2](C=[CH2:1])[CH2:3][CH3:4] → S=C=N/[N:2]=C/[CH3:1].[CH2:3]=[CH2:4] (loss of ethylene): broken N2-C3, C4-H5; formed C1-H5; barrier 54 ± 1 kcal/mol, ΔE 12 ± 1 kcal/mol

CC#C[C:1]1=N[CH:2]1[Cl:3] → CC#C[C:1]1([Cl:3])N=[CH:2]1 ([1,3] shift of a group): broken C2-Cl3; formed C1-Cl3; barrier 42 ± 1 kcal/mol, ΔE 6 ± 1 kcal/mol

C[C:1]#CC1=N[CH:2]1[Cl:3] → C[C:1](=C=C1N=[CH:2]1)[Cl:3] ([1,5] shift of a group): broken C2-Cl3; formed C1-Cl3; barrier 53 ± 1 kcal/mol, ΔE 15 ± 1 kcal/mol

CC#[C:1][C:2]1=N[CH:3]1Cl → CC#[C:1][CH:3](Cl)[N+]#[C-:2] (rearrangement): broken C1-C2, C2-C3; formed C1-C3; barrier 56 ± 1 kcal/mol, ΔE -6 ± 1 kcal/mol

Cl[CH:3]1N=[C:2]1C#C[CH3:1] → Cl[CH2:3]N=[C:2]=C=C=[CH2:1] (rearrangement): broken C1-H4, C2-C3; formed C3-H4; barrier 74 ± 1 kcal/mol, ΔE 2 ± 1 kcal/mol

Cl[CH:4]1N=[C:3]1C#[C:2][CH3:1] → Cl/[CH:4]=N/[C:3]#C[CH:2]=[CH2:1] (rearrangement): broken C1-H5, C3-C4; formed C2-H5; barrier 74 ± 1 kcal/mol, ΔE -10 ± 1 kcal/mol

ClC1C(C#C[CH3:1])=[N:2]1 → ClC1C(=C=C=[CH2:1])[NH:2]1 ([1,5] hydrogen shift): broken C1-H3; formed N2-H3; barrier 74 ± 1 kcal/mol, ΔE 18 ± 1 kcal/mol

CO[C@@H]1[C@H](N)COC[C@H:1]1N=[NH:2] → CO[C@@H]1[C@H](N)COC/[C:1]1=N\[NH2:2] ([1,3] hydrogen shift): broken C1-H3; formed N2-H3; barrier 65 ± 1 kcal/mol, ΔE -6 ± 1 kcal/mol

CO[C@@H]1[C@H](N)C[O:1][CH2:2][C@H:3]1N=N → CO[C@H]([C@H](N)C[OH:1])[C:3](N=N)=[CH2:2] (rearrangement): broken O1-C2, C3-H4; formed O1-H4; barrier 78 ± 1 kcal/mol, ΔE 11 ± 1 kcal/mol

CO[S:1](=O)(OCCC(C)=O)=[O:2].N[OH:3] → CO[S:1](=O)(OCCC(C)=O)([OH:2])[O:3]N (addition): broken O3-H4; formed S1-O3, O2-H4; barrier 55 ± 1 kcal/mol, ΔE 42 ± 1 kcal/mol

CC(=O)CCO[S:1](=O)(=O)[O:2]C.O[NH2:3] → CC(=O)CCO[S:1](=O)(=O)[NH:3]O.C[OH:2] (exchange): broken S1-O2, N3-H4; formed S1-N3, O2-H4; barrier 61 ± 1 kcal/mol, ΔE 3 ± 1 kcal/mol

COS(=O)(=O)OC[CH2:1][C:2](C)=O.N[OH:3] → COS(=O)(=O)OC[CH3:1].C[C:2](=O)[O:3]N (exchange): broken C1-C2, O3-H4; formed C1-H4, C2-O3; barrier 69 ± 1 kcal/mol, ΔE -12 ± 1 kcal/mol

CC(=O)CCO[S:1](=O)(=O)[O:2][CH3:3].[NH2:4][OH:5] → CC(=O)CCO[S:1](=O)(=O)[CH2:3][OH:2].[NH3+:4][O-:5] (exchange): broken S1-O2, C3-H6, O5-H7; formed S1-C3, O2-H7, H6-N4; barrier 86 ± 1 kcal/mol, ΔE 23 ± 1 kcal/mol

C[C:1]#C[S:2][C:3](F)(OCS)[OH:4] → C[CH:1]=C=[S:2].F[C:3](OCS)=[O:4] (fragmentation): broken S2-C3, O4-H5; formed C1-H5; barrier 25 ± 1 kcal/mol, ΔE -16 ± 1 kcal/mol

CC#CS[C:1](OCS)([OH:2])[F:3] → CC#CS[C:1](OCS)=[O:2].[FH:3] (loss of hydrogen fluoride): broken C1-F3, O2-H4; formed F3-H4; barrier 31 ± 1 kcal/mol, ΔE -6 ± 1 kcal/mol

CC#C[S:1][C:2](F)(OCS)[OH:3] → CC#C[SH:1].F[C:2](OCS)=[O:3] (fragmentation): broken S1-C2, O3-H4; formed S1-H4; barrier 37 ± 1 kcal/mol, ΔE -4 ± 1 kcal/mol